Computed reactions, easiest found (gas phase, electronic energies; relative to separate molecules; ±0.8 kcal/mol)

Start: C=C(Br)CCC.OC#CNO

| product | reaction energy (kcal/mol) | barrier (kcal/mol) |
|---|---|---|
| CCCC(C)(Br)C(=C=O)NO | -61.2 | 16.0 |
| CCCC(Br)CC(=C=O)NO | -56.8 | 17.3 |
| CCCC(C)(Br)C(O)=C=NO | -51.7 | 19.9 |